Isomers by computed energy, eV (gas phase, no zero-point energy; best shapes found)

C=CC(=C)C(=O)COC < COCC(=O)C1=CCC1 < COC/C(O)=C1/C=CC1
0.00, 0.21 ± 0.02, 0.62 ± 0.02

C[C@@H]1S[C@@H](O)CC[C@H]1N < CC[C@@H](N)[C@H](C)SC=O < C[C@H](S)[C@H](N)CCC=O < C/C=C(\N)CCC(O)S < C[C@H](S)[C@H](N)C/C=C/O < C[C-]1S[C@@H](O)CC[C@H]1[NH3+]
0.00, 0.25 ± 0.03, 0.52 ± 0.03, 0.75 ± 0.03, 0.86 ± 0.03, 2.85 ± 0.03

N#CCSCc1cccs1 < N#C[C@@H]1SC[C@@H]2SC=C[C@H]12 < N#CCS/C=C1/C=CCS1 < C1=CSC[C@@H]2SC=C[C@H]2N=1
0.00, 0.17 ± 0.03, 0.64 ± 0.03, 1.89 ± 0.03

C=CC1=[N+](C[S-])N(S)CC1C < C=C=C1C(C)CN(S)N1CS < C=C=C1C(C)CN([S-])[NH+]1CS < C=CCN(S)N(C#CC)CS < C=C=C1C(C)CN(S)[NH+]1C[S-]
0.00, 0.07 ± 0.03, 1.09 ± 0.03, 1.16 ± 0.03, 1.21 ± 0.03

CC1=C(C2CP2)CC1 < CC1=CC/C1=C\CP < C[C@@]12C[C@@H]1/C2=C\CP
0.00, 0.17 ± 0.02, 1.27 ± 0.02

C/C=C/CSCC1CCC1 < CC/C=C/CSCC1CC1 < C=CCCSCC1CCC1 < C1CC(CSCC2CC2)C1
0.00, 0.07 ± 0.03, 0.11 ± 0.03, 0.31 ± 0.03

COC(=O)CSCOC(C)=O < CO/C(O)=C\SCOC(C)=O < C=C(O)OCSCC(=O)OC
0.00, 1.12 ± 0.03, 1.17 ± 0.03

CC(C)C(=O)C(O)Cl < CCCC(=O)C(O)Cl < C[C@@H]1C[C@]1(O)[C@H](O)Cl
0.00, 0.03 ± 0.02, 0.83 ± 0.02

CCC1(Cl)C=C(C)CN1 < CC(=C=CC(C)Cl)CN < CCC(Cl)=C=C(C)CN
0.00, 1.34 ± 0.03, 1.39 ± 0.03

CC#CP1CCCCC1=O < C=CCCC(=O)P=C=CC < C=CCC/C(O)=P/C#CC < CC=C=PCCCC=C=O < C=C=C=PC(=O)CCCC < C=C=C=PCCCCC=O < CC1=C=PC2(CCCC2)O1 < C[C@@H]1C#P2CC[C@H]1CC2=O
0.00, 0.99 ± 0.03, 1.02 ± 0.03, 1.13 ± 0.03, 1.24 ± 0.03, 1.41 ± 0.03, 1.49 ± 0.03, 2.15 ± 0.09